Isomers, calculated energies in kcal/mol (electronic energies, gas phase; best shapes found; ±0.5 kcal/mol)

| isomer | energy |
|---|---|
| C#C/C(O)=C/C(=O)CC(C)C=C | 0.0 |
| C#CC(=O)/C=C(\O)CC1CCC1 | 3.9 |
| C#C/C(O)=C/C(=O)CC1CCC1 | 4.1 |